Calculated reaction energies (electronic energies, gas phase; products apart, ions in contact; closed-shell steps only; machine-learned potential, ±0.6 kcal/mol)

Reactant: C=C[C@@](N)(CC)[C@H]([SiH3])CC
Product: C/C=C(/N)CC.CCC=[SiH2]
Reaction energy: 35 kcal/mol

Reactant: C=C[C@@](N)(CC)[C@H]([SiH3])CC
Product: C=[C-][C@@]([NH3+])(CC)[C@H]([SiH3])CC
Reaction energy: 70 kcal/mol

Reactant: C=C[C@@](N)(CC)[C@H]([SiH3])CC
Product: C=C/C(=C\C)C([SiH3])CC.N
Reaction energy: 11 kcal/mol

Reactant: C=C[C@@](N)(CC)[C@H]([SiH3])CC
Product: CC[C@@H]([SiH3])[C@@]1(CC)N[C@@H]1C
Reaction energy: 6 kcal/mol

Reactant: C=C[C@@](N)(CC)[C@H]([SiH3])CC
Product: C=C.CCC(=N)C([SiH3])CC
Reaction energy: 15 kcal/mol

Reactant: C=C[C@@](N)(CC)[C@H]([SiH3])CC
Product: C=CC(=N)CC.CCC[SiH3]
Reaction energy: 11 kcal/mol

Reactant: C#CCC(CCl)NC
Product: C/N=C/CCl.C=C=C
Reaction energy: 19 kcal/mol

Reactant: C#CCC(CCl)NC
Product: C#CCC/C=[NH+]/C.[Cl-]
Reaction energy: 2 kcal/mol

Reactant: C#CCC(CCl)NC
Product: C=C1CC(CCl)N1C
Reaction energy: -13 kcal/mol

Reactant: C#CCC(CCl)NC
Product: C#CC.C/N=C/CCl
Reaction energy: 17 kcal/mol

Reactant: O[C@@H]1CC[SiH2][C@]1(O)Br
Product: Br.O=C1[SiH2]CCC1O
Reaction energy: 15 kcal/mol

Reactant: O[C@@H]1CC[SiH2][C@]1(O)Br
Product: O[SiH2]CC/C=C(\O)Br
Reaction energy: -15 kcal/mol

Reactant: O[C@@H]1CC[SiH2][C@]1(O)Br
Product: O.OC1(Br)C=CC[SiH2]1
Reaction energy: 15 kcal/mol

Reactant: CC(CCl)=C(O)O
Product: C=C(C)C(=O)O.Cl
Reaction energy: -7 kcal/mol

Reactant: CC(CCl)=C(O)O
Product: CC(=C=O)CCl.O
Reaction energy: 15 kcal/mol

Reactant: CC(CCl)=C(O)O
Product: CC(CCl)C(=O)O
Reaction energy: -23 kcal/mol

Reactant: C[C@@]1(N=O)C[C@@H](Br)C=C1Cl
Product: C[C@@]1(N=O)CC=C[C@@]1(Cl)Br
Reaction energy: 6 kcal/mol

Reactant: C[C@@]1(N=O)C[C@@H](Br)C=C1Cl
Product: C[C@@]12CC(Br)=C[C@]1(Cl)N2O
Reaction energy: 7 kcal/mol

Reactant: C[C@@]1(N=O)C[C@@H](Br)C=C1Cl
Product: CC1=CC(Br)C=C1Cl.N=O
Reaction energy: 25 kcal/mol

Reactant: B[C@@H](CC)O[C@@H](C)CCl
Product: [BH3-]C(CC)/[O+]=C(\C)CCl
Reaction energy: 34 kcal/mol

Reactant: CC(=O)[SiH2][C@H]1C[Si@@H](C)C1
Product: C[C@@H]1O[Si@@H]1[C@H]1C[Si@@H](C)C1
Reaction energy: -4 kcal/mol

Reactant: CC(=O)[SiH2][C@H]1C[Si@@H](C)C1
Product: C=C(O)[SiH2][C@H]1C[Si@@H](C)C1
Reaction energy: 7 kcal/mol

Reactant: CC(=O)[SiH2][C@H]1C[Si@@H](C)C1
Product: C=[SiH]CC(C)[SiH2]C(C)=O
Reaction energy: 29 kcal/mol

Reactant: C/C=C(/CC)C([SiH3])=S
Product: C=C/C(CC)=C(/[SiH3])S
Reaction energy: -2 kcal/mol

Reactant: C/C=C(/CC)C([SiH3])=S
Product: CCC1=C([SiH3])SC1C
Reaction energy: -4 kcal/mol

Reactant: C/C=C(/CC)C([SiH3])=S
Product: CCC(CC)=C1[SiH2]S1
Reaction energy: -16 kcal/mol

Reactant: C/C=C(/CC)C([SiH3])=S
Product: C/C=C(/CC)C(=[SiH2])S
Reaction energy: 18 kcal/mol

Reactant: OCPNCS
Product: OCP[NH2+]C[S-]
Reaction energy: 22 kcal/mol

Reactant: OCPNCS
Product: C=NPCO.S
Reaction energy: 21 kcal/mol

Reactant: OCPNCS
Product: C=PNCS.O
Reaction energy: 5 kcal/mol

Reactant: OCPNCS
Product: C=[PH](O)NCS
Reaction energy: -6 kcal/mol

Reactant: OCPNCS
Product: C=O.PNCS
Reaction energy: 22 kcal/mol

Reactant: C/C(=C\N1CN2CC12)O[SiH3]
Product: C=NC/C=N/C=C(\C)O[SiH3]
Reaction energy: -32 kcal/mol

Reactant: C/C(=C\N1CN2CC12)O[SiH3]
Product: C=C(/C=N/C1CN1C)O[SiH3]
Reaction energy: -22 kcal/mol

Reactant: C/C(=C\N1CN2CC12)O[SiH3]
Product: C=C(/C=N/CN1CC1)O[SiH3]
Reaction energy: -19 kcal/mol

Reactant: C/C(=C\N1CN2CC12)O[SiH3]
Product: C=N[C@@H]1C[C@](C)(O[SiH3])C=N1
Reaction energy: -48 kcal/mol

Reactant: C=C(F)CC(N)O
Product: C=C(F)CC=O.N
Reaction energy: 13 kcal/mol

Reactant: C=C(F)CC(N)O
Product: C=C(C)F.NC=O
Reaction energy: -1 kcal/mol

Reactant: C=C(F)CC(N)O
Product: C=C(C)F.N=CO
Reaction energy: 10 kcal/mol

Reactant: C=C(F)CC(N)O
Product: C=C(F)CC=N.O
Reaction energy: 15 kcal/mol

Reactant: C=C(F)CC(N)O
Product: C=C(F)/C=C/N.O
Reaction energy: 11 kcal/mol

Reactant: C=C(F)CC(N)O
Product: C=C=CC(N)O.F
Reaction energy: 28 kcal/mol

Reactant: C[C@@H]1CN=C2CC(=O)[C@]21C
Product: C=C=NCC(C)C(C)=C=O
Reaction energy: 15 kcal/mol

Reactant: C[C@@H]1CN=C2CC(=O)[C@]21C
Product: C[C@@H]1CNC2=CC(=O)[C@]21C
Reaction energy: -3 kcal/mol

Reactant: C[C@@H]1CN=C2CC(=O)[C@]21C
Product: C.CC1C=NC2=C1C(=O)C2
Reaction energy: 20 kcal/mol

Reactant: C[C@@H]1CN=C2CC(=O)[C@]21C
Product: C[C@@H]1CN=C2C=C(O)[C@]21C
Reaction energy: 13 kcal/mol